Calculated reaction energies (gas phase, electronic energies; products apart; closed-shell steps only; from a machine-learned potential)

COC=C(N)N
→ COCC(=N)N: reaction energy -9.9 ± 0.4 kcal/mol  ([1,3] hydrogen shift)
→ CO/C=C(/[NH-])[NH3+]: reaction energy 44.6 ± 0.4 kcal/mol  ([1,3] hydrogen shift)
→ CO/C=C(\[NH-])[NH3+]: reaction energy 46.1 ± 0.5 kcal/mol  ([1,3] hydrogen shift)
→ CC(O)C(=N)N: reaction energy -24.1 ± 0.4 kcal/mol

* * *

CN1CCC(N)B1N
→ CN1CC=CB1N.N: reaction energy 9.8 ± 0.6 kcal/mol  (loss of ammonia)
→ C[NH+]1CC2C(N)[B-]21N: reaction energy 56.2 ± 0.6 kcal/mol
→ C=NB(N)C(N)CC: reaction energy 16.9 ± 0.6 kcal/mol
→ CCN(C)B(N)C=N: reaction energy 12.9 ± 0.6 kcal/mol
→ CN1CCC(=N)B1N.[H][H]: reaction energy 27.3 ± 0.6 kcal/mol  (loss of hydrogen)
→ CN1CC(N)CB1N: reaction energy -2.3 ± 0.6 kcal/mol
→ CN(BN)CCC=N: reaction energy 18.1 ± 0.6 kcal/mol

* * *

C[N+]1=C=CO/C1=N\[O-]
→ C#CN(C)C(=O)N=O: reaction energy -13.8 ± 2.1 kcal/mol  (ring opening)
→ Cc1coc(N=O)n1: reaction energy -53.5 ± 0.6 kcal/mol  ([1,2] shift of a group)
→ C/[N+]([O-])=C1\N=C=CO1: reaction energy 6.8 ± 2.1 kcal/mol  ([1,3] shift of a group)